Computed reactions and barriers (gas phase, electronic energies; reactants and products apart; closed-shell steps only)

CC#CN1C([O-])=C=[S+:1][N:2]1C>>CC#C/[N+](C([O-])=C=[S:1])=[N:2]/C
broken S1-N2
barrier 25.9 ± 2.1 kcal/mol   reaction energy 13.3 ± 2.1 kcal/mol

C[C:1]#C[N:2]1C([O-])=C=[S+][N:3]1[CH3:4]>>C[CH:1]=C=[N:2]C(=O)[C]S[N:3]=[CH2:4]
broken N2-N3, C4-H5; formed C1-H5
barrier 43.2 ± 0.7 kcal/mol   reaction energy -17.4 ± 0.7 kcal/mol

CC#C[N:1]1C([O-])=[C:2]=[S+][N:3]1C>>CC#C[N:1]1C([O-])=[C:2]1/[S+]=[N:3]/C
broken N1-N3; formed N1-C2
barrier 47.7 ± 2.2 kcal/mol   reaction energy 17.6 ± 0.7 kcal/mol

CC#CN1C([O-])=[C:1]=[S+]N1[CH3:2]>>CC#CN1C(=O)[CH:1]2SN1[CH2:2]2
broken C2-H3; formed C1-C2, C1-H3
barrier 62.6 ± 0.7 kcal/mol   reaction energy -21.7 ± 0.7 kcal/mol

FC(C[O:3][N:2]=[CH2:1])N=[C:4]=[O:5]>>FC1C[O:3][C:4]([OH:5])=N1.[CH:1]#[N:2]
broken C1-H6, N2-O3; formed O3-C4, O5-H6
barrier 49.2 ± 0.7 kcal/mol   reaction energy -27.6 ± 0.6 kcal/mol

C=NOC[CH:1](N=[C:3]=O)[F:2]>>C=NOC/[CH:1]=N\[C:3](=O)[F:2]
broken C1-F2; formed F2-C3
barrier 51.8 ± 0.7 kcal/mol   reaction energy 7.2 ± 0.6 kcal/mol

O=C=NC(F)C[O:3][N:2]=[CH2:1]>>O=C=NC(F)C[OH:3].[CH:1]#[N:2]
broken C1-H4, N2-O3; formed O3-H4
barrier 57.0 ± 0.6 kcal/mol   reaction energy -26.4 ± 0.6 kcal/mol

O=[C:4]=N[CH:3](F)CO[N:2]=[CH2:1]>>O=[C:4]1N=[C:3](F)CO[NH:2][CH2:1]1
broken C3-H5; formed C1-C4, N2-H5
barrier 64.8 ± 0.6 kcal/mol   reaction energy 5.2 ± 0.6 kcal/mol

C=NO[CH2:1][CH:2](F)[N:3]=C=[O:4]>>C(#[N:3])[OH:4].C=NO/[CH:1]=[CH:2]/F
broken C1-H5, C2-N3; formed O4-H5
barrier 70.3 ± 0.6 kcal/mol   reaction energy 49.3 ± 0.6 kcal/mol

O=C=NC(F)CO[N:2]=[CH2:1]>>O=C=NC(F)CO[NH:2][CH:1]
broken C1-H3; formed N2-H3
barrier 80.9 ± 0.6 kcal/mol   reaction energy 43.1 ± 0.6 kcal/mol

N[C:1](COO)=[O:2].[N+](=[NH:3])=[N-:4]>>N[C:1]1(COO)[O:2][N:4]=N[NH:3]1
formed C1-N3, O2-N4
barrier 36.6 ± 0.6 kcal/mol   reaction energy 19.2 ± 0.6 kcal/mol

O=[C:1](COO)[NH2:2].[N-]=[N+:4]=[NH:3]>>N#[N:4].O=[C:1](COO)[NH:3][NH2:2]
broken C1-N2, N3-N4; formed C1-N3, N2-N3
barrier 42.8 ± 0.7 kcal/mol   reaction energy -41.2 ± 0.6 kcal/mol

N[C:1](COO)=[O:2].[N+](=[NH:3])=[N-:4]>>N[C:1]1(COO)[O:2][NH:3]N=[N:4]1
formed C1-N4, O2-N3
barrier 54.8 ± 0.6 kcal/mol   reaction energy 34.9 ± 0.7 kcal/mol

NC(=O)[CH2:1][O:2]O.[N-]=[N+]=[NH:3]>>O[OH:2].[N-]=[N+]=[N:3][CH2:1]C(N)=O
broken C1-O2, N3-H4; formed C1-N3, O2-H4
barrier 66.7 ± 0.7 kcal/mol   reaction energy 0.5 ± 0.6 kcal/mol

N[C:1](COO)=[O:2].[N+](=[NH:3])=[N-:4]>>N[CH:1](COO)[O:2][N:4]=[N+]=[N-:3]
broken N3-H5; formed C1-H5, O2-N4
barrier 76.7 ± 0.6 kcal/mol   reaction energy 52.0 ± 0.6 kcal/mol

C[C@]1(P)O[SiH2:3][N:4](S)[C@@H:1](C)[S:2]1>>C/[CH:1]=[N:4]/S.CC1(P)O[SiH2:3][S:2]1
broken C1-S2, Si3-N4; formed S2-Si3
barrier 36.9 ± 0.7 kcal/mol   reaction energy 27.5 ± 0.7 kcal/mol

C[C@H]1S[C@@:1](C)([PH2:2])[O:3][SiH2]N1S>>CC(S[C:1](C)=[PH:2])N(S)[SiH2][OH:3]
broken C1-O3, P2-H4; formed O3-H4
barrier 54.3 ± 0.7 kcal/mol   reaction energy -0.2 ± 0.7 kcal/mol

C[C@@H]1N(S)[SiH2]O[C@:2](C)([PH2:3])[S:1]1>>CC(N(S)[SiH2]O[C:2](C)=[PH:3])[SH:1]
broken S1-C2, P3-H4; formed S1-H4
barrier 55.1 ± 0.7 kcal/mol   reaction energy 12.3 ± 0.7 kcal/mol